Easiest reactions found, calculated (gas phase, electronic energies; reactants and products apart; closed-shell steps only; machine-learned potential)

product, barrier, reaction energy (kcal/mol)

Start: N/C=C\C=C\C(F)(F)F
N=C/C=C\CC(F)(F)F	29 ± 1	+1 ± 1  ([1,5] hydrogen shift)
F.N=C/C=C\C=C(F)F	46 ± 1	+28 ± 1  (loss of hydrogen fluoride)
N[C@@H]1C=C[C@@H]1C(F)(F)F	56 ± 1	+16 ± 1  (ring closure (ring of 4))
N=CC/C=C/C(F)(F)F	67 ± 1	+5 ± 1  ([1,3] hydrogen shift)
N=C[C@@H]1C[C@H]1C(F)(F)F	70 ± 2	+6 ± 1

Start: FC#CC1=NC1Br
FC(Br)=C=C1C=N1	40 ± 1	-1 ± 1  ([1,5] shift of a group)
FC=C=C1N=C1Br	81 ± 1	-3 ± 1  ([1,5] hydrogen shift)

Start: C#CC/C=C(/C=C)C1CC1
C1=C2CC2C(C2CC2)=CC1	44 ± 1	-6 ± 1

Start: N#C/C(=C/C=O)C1CC1
N#CC(/C=C\O)=C1CC1	37 ± 1	+15 ± 1  ([1,5] hydrogen shift)
N#CC1=CCCOC=C1	50 ± 1	-12 ± 1  ([1,5] shift of a group)
N#CC1=CCCC1C=O	54 ± 1	-23 ± 1  ([1,3] shift of a group)
CC/C=C(\C#N)C=C=O	64 ± 1	-9 ± 1
N#CC(=C=CO)C1CC1	73 ± 1	+24 ± 1  ([1,3] hydrogen shift)

Start: C=C(C)/C(=C/[SiH3])C1CC1
CC1=C(C2CC2)C([SiH3])C1	42 ± 1	+7 ± 1  (ring closure (ring of 4))
C=C(C)/C(C=[SiH2])=C\CC	63 ± 1	+10 ± 1
C=C(C)C(/C=C/C)=C/[SiH3]	66 ± 2	-8 ± 1
C1=CC1.CC(C)=C=C[SiH3]	84 ± 1	+63 ± 1

Start: C/C=N/[C@@]1(CF)CCC[C@H]1C
C/C=C/CC/C(CF)=N\CC	61 ± 1	+17 ± 1
C=CN[C@@]1(CF)CCC[C@H]1C	69 ± 1	+5 ± 1  ([1,3] hydrogen shift)

Start: CCCOC(F)([SiH2]C)C(F)=S
CCC=O.C[SiH2]/C(F)=C(/F)S	47 ± 1	+16 ± 1
CCC=O.C[SiH2]/C(F)=C(\F)S	50 ± 1	+16 ± 1
CCCO[Si@@H](C)[C@@H](F)C(F)=S	62 ± 1	-36 ± 1
C[SiH2][C@@]1(F)OC[C@H](C)[C@@]1(F)S	63 ± 1	-13 ± 1
C=CC.C[SiH2]C(O)(F)C(F)=S	66 ± 1	+14 ± 1  (loss of propene)
CCCO/C(=C(\F)S)[SiH](C)F	67 ± 1	-45 ± 1

Start: CCC/C(F)=N/CC
CCC=C=NCC.F	51 ± 1	+30 ± 1  (loss of hydrogen fluoride)
CC/C=C(\F)NCC	71 ± 1	+11 ± 1  ([1,3] hydrogen shift)
C=C.CCCC(=N)F	77 ± 1	+21 ± 1  (loss of ethylene)
CCCC#N.CCF	85 ± 1	+8 ± 1
CCCF.[C-]#[N+]CC	102 ± 1	+31 ± 1

Start: OC/C=C\C1CC1
C=C/C=C\CCO	60 ± 2	-10 ± 1
OCC1C=CCC1	60 ± 2	-26 ± 1  ([1,3] shift of a group)
C=CC=C1CC1.O	70 ± 1	+17 ± 1  (loss of water)
C1CC1CC1CO1	73 ± 1	+9 ± 1
C=CC1CC1.C=O	74 ± 1	+18 ± 1  (loss of formaldehyde)
O=CCCC1CC1	76 ± 1	-13 ± 1

Start: NN(C=S)/C=N/CNO
N=C/N=C/N(N)C=S.O	64 ± 1	-29 ± 1  (loss of water)

Start: CC[C@@](C)(N)O[C@H](O)CO
CCC(C)=N.OCC(O)O	44 ± 1	+12 ± 1
CCC(C)(N)O.O=CCO	47 ± 1	+13 ± 1
CCC(C)(N)O/C=C/O.O	70 ± 1	+22 ± 1  (loss of water)
CC.CC(=N)OC(O)CO	93 ± 1	+9 ± 1  (loss of ethane)
C.CCC(=N)OC(O)CO	101 ± 1	+7 ± 1  (loss of methane)

Start: N=C=NCCF.Nc1cc(=O)sn1O
N=C1C(/C(N)=N\CCF)C(=O)SN1O	26 ± 1	-14 ± 1  (addition)
N=C(/N=C/CF)C1(N)CC(=O)SN1O	53 ± 1	-8 ± 1  (addition)